Hydrogen shift: 6 computed examples (gas phase, electronic energies; closed-shell steps only; ±0.03 eV)

barrier, reaction energy in eV
O=C(O)Cc1ccnc(O)c1 | O=C(O)Cc1cc[nH]c(=O)c1 | 1.64 | 0.01
CC1=CCNN=C1C | CC1=C[CH-][NH+]=NC1C | 1.97 | 0.71
Oc1cc(-c2ccccc2)ccn1 | O=c1cc(-c2ccccc2)cc[nH]1 | 1.64 | 0.03
Oc1ccnc(O)c1 | O=c1cc(O)cc[nH]1 | 1.60 | -0.02
Oc1cc(Br)ccn1 | O=c1cc(Br)cc[nH]1 | 1.65 | 0.02
C#CCc1ccnc(O)c1 | C#CCc1cc[nH]c(=O)c1 | 1.64 | -0.01